Lowest calculated barriers found (gas phase, electronic energies; machine-learned potential)

reaction, barrier, reaction energy (kcal/mol)
COC(=O)/C=C/C=[OH+]>>C/[O+]=C(\O)C=C=CO  27 ± 1  10 ± 1
COC(=O)/C=C/C=[OH+]>>C/[O+]=C(O)/C=C\C=O  57 ± 2  -16 ± 1
COC(=O)/C=C/C=[OH+]>>COC(O)=C=CC=[OH+]  58 ± 1  32 ± 1